Addition, calculated barrier and reaction energy (gas phase, no zero-point energy; relative to separate molecules; from a machine-learned potential, ±0.8 kcal/mol)

barrier, reaction energy in kcal/mol
C#C/C=C(\N)F.ONC/C=C/Br → C#C[C@@H](C(=N)F)[C@H](Br)CCNO: 36.8, -27.1
CC1(O)C=CN1.N#CC(O)CF → C[C@@]1(O)C[C@H](N=C=C(O)CF)N1: 32.0, -3.5
C=C(CC)CF.NCC(=O)CP → CCC(CF)CO/C(=C\N)CP: 42.1, -5.3
N=C1CC=NC1.O=CC1=CC1=O → N=C1CN=C(C2C(=O)/C2=C/O)C1: 43.2, -30.0
C=C(S)OCN.CC1=C(Br)[SiH2]1 → C[C@@H]1[SiH2][C@@]1(Br)CC(=S)OCN: 25.2, -37.0
C=CCC1CP1.NN1PC1F → NN1[C@@H](F)P1CCC[C@H]1CP1: 38.4, -26.9
C=C=C1CC1=N.O=C/C(S)=N\O → C#C[C@@]1([C@@H](O)/C(S)=N\O)CC1=N: 23.6, -23.2
NC1=C(C=O)ON1.O=C1NC(F)=NO1 → N[C@@H]1NO[C@@]1(C=O)Oc1nc(F)no1: 32.4, -8.7
Cc1occc1F.N=C=C=CO → CC1=C(F)CC(/C(C#N)=C/O)O1: 22.6, -47.0
CC1=COSC1.CSC1=CON1C → C=C1CSO[C@@H]1[C@H]1ON(C)[C@@H]1SC: 35.4, -24.6